Calculated reactions, lowest barriers found (gas phase, electronic energies; products apart, ions in contact; ±0.6 kcal/mol)

**CC(=O)NCC(=N)[O-]**
  C/C([O-])=N/CC(N)=O   barrier 10 kcal/mol, ΔE = -1 kcal/mol  ([1,4] hydrogen shift)
  CC1([O-])NCC(=O)N1   barrier 22 kcal/mol, ΔE = 16 kcal/mol  (ring closure (ring of 5))
  C=C([O-])NCC(N)=O   barrier 29 kcal/mol, ΔE = 16 kcal/mol  ([1,6] hydrogen shift)
  CC(=O)N/C=C(/N)[O-]   barrier 59 kcal/mol, ΔE = 15 kcal/mol  ([1,3] hydrogen shift)
  CC(N)=O.[O-]C1=NC1   barrier 68 kcal/mol, ΔE = 36 kcal/mol

* * *

**NCOC(N)=C=C(O)CN**
  C=N.NC/C(O)=C\C(N)=O   barrier 24 kcal/mol, ΔE = -23 kcal/mol
  N=C=C=C(O)CN.NCO   barrier 63 kcal/mol, ΔE = 22 kcal/mol